Calculated reaction path (electronic energies, gas phase; from a machine-learned potential, ±0.5 kcal/mol)

C[C@H](N)[C@H](C)CF → C=C(C)C(C)N.F (loss of hydrogen fluoride)

Start (Å)
C 0.767 1.154 1.014
C 0.781 -0.220 0.367
N 1.939 -0.291 -0.531
C -0.477 -0.524 -0.455
C -0.832 0.582 -1.443
C -1.671 -0.816 0.424
F -1.435 -1.933 1.219
H 1.642 1.275 1.654
H 0.796 1.935 0.255
H -0.114 1.299 1.637
H 0.835 -0.972 1.160
H 2.782 -0.044 -0.027
H 2.068 -1.240 -0.858
H -0.272 -1.440 -1.020
H 0.050 0.876 -2.006
H -1.220 1.462 -0.929
H -1.594 0.244 -2.145
H -1.894 0.017 1.092
H -2.554 -1.028 -0.180

Saddle point (Å), 61.8 kcal/mol above the start
C 0.746 1.509 0.961
C 0.726 0.056 0.513
N 1.880 -0.181 -0.353
C -0.543 -0.280 -0.252
C -0.845 0.497 -1.514
C -1.584 -0.912 0.438
F -1.175 -2.692 -0.218
H 1.650 1.717 1.536
H 0.736 2.174 0.099
H -0.114 1.733 1.591
H 0.740 -0.581 1.408
H 2.732 0.097 0.117
H 1.965 -1.168 -0.563
H -0.514 -1.532 -0.524
H 0.042 0.550 -2.139
H -1.157 1.516 -1.283
H -1.642 0.017 -2.079
H -1.463 -1.239 1.460
H -2.582 -0.948 0.031

Product (Å), 4.1 kcal/mol from the start
C 0.735 1.620 0.978
C 0.593 0.158 0.576
N 1.693 -0.188 -0.325
C -0.726 -0.087 -0.123
C -0.955 0.604 -1.434
C -1.652 -0.878 0.434
F 0.211 -2.954 -0.760
H 1.656 1.763 1.544
H 0.781 2.256 0.095
H -0.100 1.934 1.603
H 0.591 -0.448 1.489
H 2.577 0.048 0.107
H 1.703 -1.184 -0.507
H -0.396 -2.291 -0.514
H -0.116 0.433 -2.105
H -1.033 1.682 -1.285
H -1.874 0.258 -1.902
H -1.478 -1.352 1.392
H -2.612 -1.039 -0.037

Changing bonds at start, saddle and product (Å; atoms numbered as listed): C4-H14 1.09, 1.28, 2.26; C6-F7 1.39, 1.94, 3.03; F7-H14 2.57, 1.37, 0.93